Calculated start, saddle point and product (gas phase, no zero-point energy; machine-learned potential, ±0.8 kcal/mol)

COCC(=O)CC(=O)C(F)F → COC/C(O)=C/C(=O)C(F)F ([1,3] hydrogen shift)

19
reactant, positions in Å
O -0.71 0.59 -1.84
C 0.07 0.14 -1.04
C 0.87 1.05 -0.12
C 0.25 1.14 1.25
O -0.66 0.45 1.64
C 0.33 -1.35 -0.87
O -0.43 -2.17 -1.70
C -1.79 -2.25 -1.29
C 0.84 2.20 2.18
F 0.72 3.42 1.61
F 2.16 1.95 2.34
H 0.91 2.05 -0.56
H 1.89 0.70 0.01
H 1.38 -1.52 -1.11
H 0.19 -1.59 0.19
H -1.86 -2.61 -0.26
H -2.28 -1.28 -1.36
H -2.27 -2.96 -1.96
H 0.35 2.20 3.15

19
transition state, 57 kcal/mol above the reactant
O -0.55 0.60 -1.56
C 0.26 -0.01 -0.81
C 0.97 0.97 -0.00
C 0.28 1.27 1.23
O -0.81 0.83 1.57
C 0.35 -1.49 -0.77
O -0.41 -2.17 -1.71
C -1.79 -2.24 -1.35
C 0.95 2.30 2.15
F 0.73 3.54 1.66
F 2.29 2.11 2.19
H 0.00 1.57 -1.04
H 2.06 0.99 0.01
H 1.40 -1.75 -0.92
H 0.10 -1.77 0.26
H -1.90 -2.76 -0.39
H -2.24 -1.26 -1.28
H -2.28 -2.82 -2.13
H 0.54 2.24 3.15

19
product, -4 kcal/mol relative to the reactant
O -1.41 -0.41 0.47
C -0.11 -0.43 0.22
C 0.73 0.59 0.55
C 0.20 1.76 1.19
O -0.99 1.93 1.48
C 0.37 -1.68 -0.46
O 0.03 -1.71 -1.83
C -1.29 -2.14 -2.08
C 1.18 2.88 1.55
F 1.70 3.39 0.41
F 2.20 2.38 2.28
H -1.60 0.46 0.90
H 1.78 0.53 0.33
H 1.46 -1.72 -0.41
H -0.05 -2.55 0.06
H -1.47 -3.12 -1.63
H -2.03 -1.43 -1.70
H -1.39 -2.22 -3.16
H 0.68 3.67 2.11

Bond lengths, start to saddle to product (Å; atoms in order): C3–H12 1.09, 1.55, 2.36; O1–H12 2.53, 1.23, 0.99


C=CCCNC(C)OC → C=CCC/N=C\C.CO (loss of methanol)

24
reactant, positions in Å
C 1.72 -3.75 -1.27
C 1.80 -2.66 -0.51
C 1.55 -1.27 -1.00
C 0.39 -0.61 -0.28
N 0.23 0.76 -0.75
C -0.72 1.56 -0.04
C -2.12 0.99 -0.12
O -0.29 1.71 1.31
C -0.98 2.71 2.02
H 1.48 -3.68 -2.32
H 1.91 -4.74 -0.87
H 2.04 -2.77 0.54
H 1.36 -1.27 -2.07
H 2.45 -0.67 -0.83
H 0.54 -0.66 0.80
H -0.52 -1.17 -0.50
H 1.13 1.23 -0.71
H -0.71 2.56 -0.50
H -2.19 0.06 0.46
H -2.85 1.69 0.28
H -2.38 0.78 -1.15
H -1.01 3.65 1.45
H -0.45 2.88 2.95
H -2.01 2.42 2.25

24
transition state, 52 kcal/mol above the reactant
C 1.71 -3.71 -1.17
C 1.70 -2.64 -0.37
C 1.40 -1.25 -0.83
C 0.08 -0.75 -0.24
N -0.16 0.63 -0.63
C -1.32 1.20 -0.55
C -2.58 0.47 -0.28
O -0.03 2.27 1.02
C 0.17 3.32 1.91
H 1.51 -3.62 -2.23
H 1.92 -4.70 -0.78
H 1.90 -2.77 0.69
H 1.35 -1.22 -1.92
H 2.19 -0.57 -0.52
H 0.10 -0.81 0.85
H -0.74 -1.38 -0.60
H 0.54 1.34 -0.29
H -1.34 2.25 -0.79
H -2.46 -0.22 0.56
H -3.37 1.17 -0.05
H -2.88 -0.11 -1.16
H 0.23 4.30 1.41
H 1.10 3.19 2.48
H -0.65 3.39 2.64

24
product, 8 kcal/mol relative to the reactant
C 1.29 -3.52 -1.13
C 1.27 -2.55 -0.21
C 0.89 -1.13 -0.49
C -0.36 -0.72 0.29
N -0.61 0.69 0.07
C -1.72 1.07 -0.42
C -2.90 0.22 -0.81
O 1.79 2.02 0.89
C 1.54 3.28 1.45
H 1.02 -3.31 -2.16
H 1.57 -4.53 -0.88
H 1.55 -2.79 0.81
H 0.72 -0.99 -1.55
H 1.71 -0.46 -0.20
H -0.18 -0.86 1.36
H -1.19 -1.37 0.01
H 0.94 1.66 0.58
H -1.83 2.15 -0.56
H -3.29 -0.33 0.05
H -3.69 0.84 -1.21
H -2.62 -0.51 -1.57
H 1.17 4.00 0.71
H 2.48 3.66 1.85
H 0.81 3.24 2.27

Changing bonds at start, saddle and product (Å; atoms numbered as listed): N5–H17 1.01, 1.05, 1.90; C6–O8 1.43, 2.29, 3.86; O8–H17 2.52, 1.70, 0.97


C[S+](/C=C/C#N)O[B-](F)(F)F → C[S+]([CH-]C(F)C#N)OB(F)F ([1,5] shift of a group)

16
reactant, positions in Å
C -0.51 -0.72 0.00
C -0.42 -1.68 -0.93
C -1.56 -2.44 -1.34
N -2.47 -3.07 -1.66
S 0.95 0.15 0.45
C 0.87 -0.08 2.21
O 0.59 1.63 0.35
H -1.44 -0.41 0.47
H 0.53 -1.91 -1.40
H -0.09 0.27 2.57
H 1.03 -1.13 2.43
H 1.67 0.52 2.64
B 0.27 2.16 -1.15
F -1.07 1.93 -1.30
F 0.64 3.45 -1.14
F 1.02 1.34 -1.97

16
transition state, 42 kcal/mol above the reactant
C -0.41 -1.00 0.25
C -0.65 -0.92 -1.15
C -1.89 -1.51 -1.62
N -2.86 -2.02 -1.98
S 1.00 -0.19 0.60
C 0.99 -0.08 2.37
O 0.72 1.41 0.32
H -1.25 -0.84 0.93
H 0.20 -1.15 -1.79
H 0.03 0.31 2.68
H 1.16 -1.08 2.76
H 1.79 0.59 2.66
B 0.57 1.74 -1.04
F -0.85 0.62 -1.57
F 0.02 2.91 -1.29
F 1.47 1.25 -1.90

16
product, 31 kcal/mol relative to the reactant
C -0.65 -0.66 0.04
C -0.83 -1.05 -1.38
C -1.61 -2.29 -1.49
N -2.22 -3.27 -1.55
S 0.79 -0.06 0.48
C 0.71 -0.07 2.25
O 0.91 1.73 0.52
H -1.52 -0.53 0.67
H 0.14 -1.20 -1.86
H -0.21 0.42 2.56
H 0.74 -1.10 2.58
H 1.57 0.49 2.62
B 1.15 2.35 -0.65
F -1.49 -0.07 -2.10
F 1.25 3.66 -0.70
F 1.31 1.67 -1.78

Changing bonds at start, saddle and product (Å; atoms numbered as listed): B13–F14 1.36, 1.89, 3.87; C2–F14 3.69, 1.61, 1.39